Reactions found by calculation (electronic energies, gas phase; reactants and products apart; closed-shell steps only)

O[BH2:3].O[CH:2]1C[S:1]1>>O[CH2:2]C[S:1][BH:3]O
broken S1–C2, B3–H4; formed S1–B3, C2–H4
Ea = 111 ± 2 kJ/mol   reaction energy -197 ± 2 kJ/mol

OC1S[CH2:1]1.O[BH2:2]>>O[C@H]1S[C@H:1]1[BH:2]O.[H:3][H:4]
broken C1–H3, B2–H4; formed C1–B2, H3–H4
Ea = 181 ± 2 kJ/mol   reaction energy -5 ± 2 kJ/mol

OC1[CH2:1][S:2]1.O[BH2:3]>>OC([CH3:1])[S:2][BH:3]O
broken C1–S2, B3–H4; formed C1–H4, S2–B3
Ea = 191 ± 2 kJ/mol   reaction energy -210 ± 2 kJ/mol

---

Nc1ccc([CH:2]2C[S:1]2)cc1.O[BH2:3]>>Nc1ccc([CH2:2]C[S:1][BH:3]O)cc1
broken S1–C2, B3–H4; formed S1–B3, C2–H4
Ea = 134 ± 4 kJ/mol   reaction energy -196 ± 4 kJ/mol

Nc1ccc(C2[CH2:1][S:2]2)cc1.O[BH2:3]>>Nc1ccc(C([CH3:1])[S:2][BH:3]O)cc1
broken C1–S2, B3–H4; formed C1–H4, S2–B3
Ea = 190 ± 4 kJ/mol   reaction energy -203 ± 4 kJ/mol

---

NC(=O)C1[CH2:1][S:2]1.O[NH2:3]>>NC(=O)C([CH2:1][NH2+:3]O)[S-:2]
broken C1–S2; formed C1–N3
Ea = 169 ± 2 kJ/mol   reaction energy -28 ± 2 kJ/mol

---

OCC1[CH2:1][S:2]1.O[NH2:3]>>OCC([CH2:1][NH:3]O)[SH:2]
broken C1–S2, N3–H4; formed C1–N3, S2–H4
Ea = 168 ± 2 kJ/mol   reaction energy -74 ± 2 kJ/mol

N[OH:3].OCC1[CH2:1][S:2]1>>N[O:3][CH2:1]C(CO)[SH:2]
broken C1–S2, O3–H4; formed C1–O3, S2–H4
Ea = 200 ± 2 kJ/mol   reaction energy -42 ± 2 kJ/mol